Lowest calculated barriers found (electronic energies, gas phase; reactants and products apart; closed-shell steps only; machine-learned potential)

C[C@H]1NOC(=O)[C@H](C)N1
1. CN[C@@H]1N[C@@H](C)C(=O)O1; energy change -35.5 ± 0.6 kcal/mol; barrier 57.1 ± 0.6 kcal/mol
2. CC(=N)NC(C)C(=O)O; energy change -48.0 ± 0.6 kcal/mol; barrier 59.9 ± 0.6 kcal/mol
3. C/C=N/C(C)C(=O)ON; energy change 7.1 ± 0.6 kcal/mol; barrier 63.3 ± 0.6 kcal/mol
4. C[C@@H]1N[C@@H](C)[C@]2(O)ON12; energy change 16.7 ± 0.6 kcal/mol; barrier 69.5 ± 0.6 kcal/mol
5. C[C@H]1NO[C@@]2(O)[C@H](C)N12; energy change 31.8 ± 0.6 kcal/mol; barrier 74.7 ± 0.6 kcal/mol
6. CC(=C=O)NC(C)NO; energy change 33.5 ± 0.6 kcal/mol; barrier 77.6 ± 0.6 kcal/mol

---

CC1=C(CBr)CC=C1
1. CC1=CCC=C1CBr; energy change 0.2 ± 0.6 kcal/mol; barrier 29.9 ± 0.6 kcal/mol  ([1,5] hydrogen shift)
2. CC1=CC=CC1CBr; energy change 3.4 ± 0.6 kcal/mol; barrier 33.1 ± 0.6 kcal/mol  ([1,5] hydrogen shift)
3. Br.C=C1C=CCC1=C; energy change 22.6 ± 0.6 kcal/mol; barrier 34.3 ± 0.6 kcal/mol  (loss of hydrogen bromide)
4. C=C1CC(Br)C=C1C; energy change -0.7 ± 0.6 kcal/mol; barrier 39.6 ± 0.6 kcal/mol  ([1,5] shift of a group)
5. CC1=CCC/C1=C\Br; energy change 0.6 ± 0.6 kcal/mol; barrier 79.0 ± 0.6 kcal/mol  ([1,5] hydrogen shift)

---

C=C[C@]12C=N[C@H]1C2
1. C=CC1=CN=CC1; energy change -48.9 ± 0.5 kcal/mol; barrier 19.0 ± 2.1 kcal/mol  (ring opening)
2. [C-]#[N+]C1C/C1=C/C; energy change -7.6 ± 0.5 kcal/mol; barrier 68.3 ± 0.5 kcal/mol
3. C=CC1=CC=NC1; energy change -50.5 ± 0.5 kcal/mol; barrier 74.3 ± 0.6 kcal/mol

---

N=CC(=O)ON.SC#CC1=CC1
1. NOC(=O)C(N)C(=C=S)C1=CC1; energy change -34.7 ± 0.8 kcal/mol; barrier 4.9 ± 0.8 kcal/mol  (addition)
2. N=CC(=O)SC#CC1=CC1.NO; energy change 6.3 ± 0.8 kcal/mol; barrier 33.5 ± 0.8 kcal/mol
3. N=C[C@]1(ON)OC(S)=C=C2C[C@@H]21; energy change 6.5 ± 0.8 kcal/mol; barrier 44.0 ± 0.8 kcal/mol  ([4+2] cycloaddition)

---

C=CCP(C)O.C[SiH]1CS1
1. C=CCP(C)O[SiH](C)SC; energy change -53.0 ± 0.7 kcal/mol; barrier 21.6 ± 0.7 kcal/mol
2. CP(O)CC1CC1.C[SiH]=S; energy change 2.9 ± 0.7 kcal/mol; barrier 29.1 ± 0.7 kcal/mol
3. C[Si@H]1C[C@@H](CP(C)O)CS1; energy change -44.8 ± 0.7 kcal/mol; barrier 44.2 ± 0.7 kcal/mol
4. C[Si@H]1SCC[C@H]1CP(C)O; energy change -43.6 ± 0.7 kcal/mol; barrier 54.0 ± 0.7 kcal/mol
5. C=CCP(O)C[SiH](C)SC; energy change -26.9 ± 0.7 kcal/mol; barrier 63.0 ± 0.7 kcal/mol

---

NC(N)SS.NCN=C=C=S
1. NCNC(=C=S)S(=S)C(N)N; energy change -21.4 ± 2.1 kcal/mol; barrier 6.2 ± 2.2 kcal/mol  (addition)